Loss of water, calculated barrier (gas phase, no zero-point energy; closed-shell steps only)

(barrier; eV)
BCN(O)C(=O)N(C)SPC → B/C=N/C(=O)N(C)SPC.O: 1.96 ± 0.03
C[C@@]1(O)[C@@H](N)CC1(O)O → C=C1C(N)CC1(O)O.O: 3.24 ± 0.03
CC1=NC(CO)CC1 → C=C1CCC(C)=N1.O: 3.23 ± 0.02
OC/C=C1/CC1Cl → C=CC1=CC1Cl.O: 3.84 ± 0.02
CC1CCCC1=C=CO → C#CC1=C(C)CCC1.O: 3.01 ± 0.02
O=C(NO)C(O)(O)O → O.O=C(O)C(=O)NO: 1.77 ± 0.02